Isomers by computed energy, kcal/mol (gas phase, no zero-point energy; best shapes found)

| isomer | energy |
|---|---|
| CO/C(C=N)=C(/C)O | 0.0 |
| C=C(O)/C(=C/N)OC | 4.0 ± 0.6 |
| C=C(O)C(C=N)OC | 7.6 ± 0.6 |
| COC1=C(O)CC1N | 17.4 ± 0.6 |

| isomer | energy |
|---|---|
| CC(=O)CCC(=O)NCCF | 0.0 |
| C=C(O)CCC(=O)NCCF | 10.1 ± 0.8 |
| C/C(O)=C/CC(=O)NCCF | 11.6 ± 0.8 |
| CC(=O)CC/C(O)=N\CCF | 16.5 ± 0.8 |
| CC(=O)C/C=C(\O)NCCF | 22.9 ± 0.8 |

| isomer | energy |
|---|---|
| C=C1CC/C1=C\CC | 0.0 |
| C=C1CC(CC)C1=C | 0.1 ± 0.3 |
| C=C1CC/C1=C/CC | 0.5 ± 0.3 |
| CCC1CC2=C1CC2 | 40.7 ± 0.3 |

| isomer | energy |
|---|---|
| CC1CCC(=O)N1C | 0.0 |
| CN1CCCCC1=O | 3.2 ± 0.6 |
| C=CCCC(=O)NC | 18.7 ± 0.6 |
| C/N=C1/CCCCO1 | 25.0 ± 0.6 |
| CNC1=CCC(C)O1 | 29.8 ± 0.6 |
| C=CCC/C(O)=N\C | 32.8 ± 0.6 |
| C=CC/C=C(/O)NC | 44.6 ± 0.6 |